Isomers, calculated energies in kcal/mol (electronic energies, gas phase; best shapes found; ±0.6 kcal/mol)

isomer,energy
O=C(F)C1CC(=S)O1,0.0
O=C(F)C1=CC(S)O1,20.1
O=C(F)C1C=C(S)O1,20.2
[O-]/C(F)=C1/CC(=[SH+])O1,54.3

---

isomer,energy
C=N/C=C(/C#N)CCO,0.0
N=C=C1C=NCC1CO,5.6
C=N/C=C/C(=N)/C=C/O,13.4
C/N=C\C(=C=N)/C=C/O,24.4
N=C1C2=CNCOCC12,40.3
C=N/C=C1/C(=N)C1CO,46.5
C=N[C@@H]1OC[C@H]2C(N)=C21,53.9

---

isomer,energy
CC1(C)SC[C@@H](S)[C@@H]1O,0.0
CC1(C)S[C@H](CS)[C@@H]1O,14.7
C=C(C)[C@@H](O)[C@H](S)CS,20.7

---

isomer,energy
C/C=C(N)\C(Br)=[S+]\[BH2-]Cl,0.0
BSC(Cl)(Br)C(=N)CC,0.4
BSC(Cl)(Br)/C(N)=C\C,7.7

---

isomer,energy
O=C=C1[SiH2]NOC1C=O,0.0
NOC1C(=O)[SiH2]C1=C=O,23.5
O=C1NO[C@H]2C(=O)[SiH2][C@H]12,25.9

---

isomer,energy
CCC#CC(F)=S,0.0
CCC1=C(F)C1=S,13.9
CC=C=C=C(F)S,17.5
C/C=C\C1=C(F)S1,27.2
FC(S)=C=C1CC1,30.4
FC1=C(C2CC2)S1,36.8

---

isomer,energy
C=C=C1CCC[Si]1(C)N,0.0
C#C[C@@H]1CCC[Si@]1(C)N,3.9
C#CC(=C)[Si](C)(N)CC,16.6
C#C[C@@]1(C)C[Si@@]1(N)CC,38.0
CC[Si]1(C)NC=C=C1C,41.7
C#C[C-]1C[NH2+][Si]1(C)CC,71.0

---

isomer,energy
CC1(F)NCCC1=O,0.0
CC1(F)NCC=C1O,10.8
C=NC(C)(F)C(=C)O,24.9
CC1(F)[NH2+]CC=C1[O-],43.3
C[C@@]1(F)N2CC[C@@]21O,43.5

---

isomer,energy
CC#C[C@H](C)[C@H](C)CC=O,0.0
C=C=C1OCC[C@@H](C)[C@H]1C,3.4
C=CCCO/C(C=C)=C/C,7.2
C=C=C(O)[C@H](C)[C@H](C)C=C,14.5
C=CC(C)CCOC#CC,30.7

---

isomer,energy
C[C@@H](Cl)[C@@H](C)/C(F)=N/N,0.0
C/C(=C(\F)NN)C(C)Cl,14.3
C[C@H](/C(F)=[NH+]/[NH-])[C@@H](C)Cl,32.0